Lowest calculated barriers found (gas phase, no zero-point energy; reactants and products apart; closed-shell steps only; machine-learned potential)

C1C[C@H]2CC[C@@H]1[SiH2]2
1. [SiH3]C1CC=CCC1; activation energy 71.5 ± 0.5 kcal/mol   ΔE 8.4 ± 0.5 kcal/mol
2. CCC1CCC=[SiH]1; activation energy 82.3 ± 2.1 kcal/mol   ΔE 29.5 ± 0.5 kcal/mol
3. C=C1CCC(C)[SiH2]1; activation energy 133.4 ± 0.5 kcal/mol   ΔE 7.7 ± 0.5 kcal/mol

---

C[C@@H](Cl)[C@H](F)P
1. CC(Cl)C=P.F; activation energy 53.7 ± 0.4 kcal/mol   ΔE 9.6 ± 0.4 kcal/mol
2. CCCl.FC=P; activation energy 91.8 ± 0.5 kcal/mol   ΔE 25.0 ± 0.4 kcal/mol

---

C/N=C1\ONS1.CC1(OP)CO1
1. CC(O)(CC/N=C1\ONS1)OP; activation energy 68.2 ± 0.8 kcal/mol   ΔE -40.3 ± 0.8 kcal/mol

---

C=CC(C)(C)OCS
1. C=CC(C)(C)O.C=S; activation energy 40.0 ± 0.6 kcal/mol   ΔE 16.8 ± 0.6 kcal/mol
2. CC=C(C)C.O=CS; activation energy 43.2 ± 0.6 kcal/mol   ΔE -2.1 ± 0.6 kcal/mol
3. CC1SCOC1(C)C; activation energy 47.3 ± 0.6 kcal/mol   ΔE -22.4 ± 0.6 kcal/mol
4. C=O.CC(C)=CCS; activation energy 51.0 ± 0.6 kcal/mol   ΔE 10.5 ± 0.6 kcal/mol
5. CC1(C)CCSCO1; activation energy 53.5 ± 2.1 kcal/mol   ΔE -21.5 ± 0.6 kcal/mol
6. C=C=C(C)C.OCS; activation energy 76.9 ± 0.6 kcal/mol   ΔE 25.8 ± 0.6 kcal/mol